Computed reactant, transition state and product (electronic energies, gas phase; machine-learned potential, ±0.6 kcal/mol)

C=C(C=C=NC)CO → C=C1CO/C(=N\C)C1

Start (Å)
C 1.8 1.5 1.5
C 0.8 0.9 0.8
C 0.6 1.0 -0.6
C -0.4 0.4 -1.2
N -1.4 -0.1 -1.8
C -1.5 -1.5 -2.2
C -0.3 0.1 1.6
O -0.3 -1.3 1.2
H 1.9 1.4 2.5
H 2.5 2.0 0.9
H 1.3 1.5 -1.2
H -2.2 -2.0 -1.6
H -0.5 -2.0 -2.1
H -1.8 -1.5 -3.3
H -1.3 0.5 1.4
H -0.1 0.2 2.7
H 0.6 -1.6 1.4

Saddle point (Å), 54.3 kcal/mol above the start
C 1.2 2.1 1.3
C 0.9 0.9 0.8
C 1.1 0.5 -0.6
C -0.1 0.0 -1.2
N -1.1 -0.3 -1.7
C -2.0 -1.5 -1.7
C 0.3 -0.3 1.5
O 0.3 -1.4 0.6
H 1.1 2.2 2.4
H 1.7 2.9 0.7
H 1.7 1.0 -1.3
H -3.0 -1.1 -1.7
H -1.8 -2.1 -0.8
H -1.9 -2.0 -2.6
H -0.7 -0.1 1.9
H 0.9 -0.5 2.4
H 1.3 -0.7 -0.3

Product (Å), -23.5 kcal/mol from the start
C 1.2 2.2 1.3
C 0.8 1.1 0.8
C 1.0 0.5 -0.5
C -0.1 -0.5 -0.7
N -0.5 -1.0 -1.8
C -1.6 -2.0 -1.7
C -0.1 0.1 1.5
O -0.7 -0.7 0.5
H 1.0 2.5 2.3
H 1.8 2.9 0.8
H 1.0 1.3 -1.3
H -2.5 -1.4 -1.6
H -1.5 -2.7 -0.9
H -1.6 -2.5 -2.6
H -0.9 0.5 2.2
H 0.5 -0.6 2.2
H 2.0 -0.0 -0.6

Changing bonds at start, saddle and product (Å; atoms numbered as listed): O8–H17 0.96, 1.50, 2.99; C3–H17 3.25, 1.24, 1.09; C4–O8 2.97, 2.33, 1.37